Retro-[2+2] cycloaddition, calculated barrier (electronic energies, gas phase; closed-shell steps only; from a machine-learned potential)

(barrier; kJ/mol)
- N#CC(N)(CC1CCC1)C(F)(F)F → C=C.C=CCC(N)(C#N)C(F)(F)F: 310 ± 9
- CON1CC(Cl)C1=O → C=NOC.O=C=CCl: 250 ± 2
- CC[C@H]([SiH3])[C@]1(C)C[C@H](C)O1 → C=CC.CCC([SiH3])C(C)=O: 245 ± 3
- CC1(C)CC(C)(O)O1 → C=C(C)C.CC(=O)O: 212 ± 1
- CO[C@]1(N)OC[C@H]1O → C=O.CO/C(N)=C/O: 144 ± 2
- C/N=C/CC1CC(=S)O1 → C/N=C/CC=O.C=C=S: 228 ± 3
- CON1CC(Cl)C1=O → C=CCl.CON=C=O: 202 ± 2
- C=CC1(CN)NCO1 → C=CC(=N)CN.C=O: 147 ± 2
- CC[C@]1(C)C[C@@H](S)[C@@H]1C → C/C=C(/C)CC.C=CS: 282 ± 9
- C=CC1(CN)NCO1 → C=CC(=O)CN.C=N: 177 ± 2